Computed activation energies (gas phase, electronic energies; closed-shell steps only; ±0.03 eV)

CCC[CH2:1][S:2][CH:3](SC)[F:4] → CCC[CH2:1][F:4].CS[CH:3]=[S:2] (fragmentation): broken C1–S2, C3–F4; formed C1–F4; Ea = 3.46 eV

CCCCS[CH:1]([F:2])[S:3][CH3:4] → CCCCS[CH:1]=[S:3].[F:2][CH3:4] (loss of fluoromethane): broken C1–F2, S3–C4; formed F2–C4; Ea = 3.63 eV